Calculated reaction energies (electronic energies, gas phase; products apart; closed-shell steps only; ±3 kJ/mol)

ClC[c:1]1cccnc1[CH2:2][O:3][CH3:4]>>ClC[CH:1]1C=CC=NC1=[CH2:2].[O:3]=[CH2:4]
broken C2-O3, C4-H5; formed C1-H5
ΔE 163 kJ/mol

ClCc1cccnc1[CH2:1][O:2][CH3:3]>>ClCc1cccnc1[CH:1]=[O:2].[CH4:3]
broken C1-H4, O2-C3; formed C3-H4
ΔE -9 kJ/mol

ClCc1c[cH:1]cn[c:2]1CO[CH3:3]>>ClCC1=C[C@H:1]2C=N[C@H:2]1CO[CH2:3]2
broken C3-H4; formed C1-C3, C2-H4
ΔE 477 kJ/mol

O=S(Oc1ccccn1)([CH3:1])=[O:2]>>O=S(Oc1ccccn1)(=[CH2:1])[OH:2]
broken C1-H3; formed O2-H3
ΔE 176 kJ/mol

c1cncc(OC([CH3:1])=[O:2])c1>>c1cncc(OC(=[CH2:1])[OH:2])c1
broken C1-H3; formed O2-H3
ΔE 103 kJ/mol

O=[C:3]([O:2]c1cccn[cH:1]1)[CH3:4]>>C1=CC(=[O:2])[CH2:1]N=C1.O=[C:3]=[CH2:4]
broken O2-C3, C4-H5; formed C1-H5
ΔE 220 kJ/mol